Loss of ketene: 6 computed examples (gas phase, no zero-point energy; products apart; closed-shell steps only; ±2 kJ/mol)

(barrier, reaction energy; kJ/mol)
CC(=O)OOCF → C=C=O.OOCF: 296, +150
C#COC(C)(N)N=C → C=C=O.C=NC(C)=N: 31, -76
C=C(O)C(=C)C#N → C=C=C=N.C=C=O: 294, +250
COC(=O)COOC(C)=O → C=C=O.COC(=O)COO: 303, +136
CNCC(C)CC=C=O → C=C(C)CNC.C=C=O: 390, +86
CC(=O)OOCc1cccs1 → C=C=O.OOCc1cccs1: 303, +156